Computed activation energies (gas phase, no zero-point energy; closed-shell steps only)

Reactions of C=CC(OC/C=C\[N+](=O)[O-])OC(C)=O
  C=CC(OC/C=C\ON=O)OC(C)=O   activation energy 59.3 ± 1.0 kcal/mol
Reactions of CCCC(=O)C(C)Br
  Br.C=CC(=O)CCC   activation energy 57.5 ± 0.6 kcal/mol
  CCC/C(O)=C(/C)Br   activation energy 69.7 ± 0.6 kcal/mol
  CCCC(C)C(=O)Br   activation energy 69.9 ± 0.6 kcal/mol
  CC/C=C(\O)C(C)Br   activation energy 74.5 ± 0.6 kcal/mol
Reactions of CC/C=C(\F)OCC
  C=C.CCCC(=O)F   activation energy 38.9 ± 0.6 kcal/mol
  C=C.CC/C=C(/O)F   activation energy 66.9 ± 0.6 kcal/mol
  CCC(CC)C(=O)F   activation energy 71.5 ± 2.1 kcal/mol
Reactions of CC([SiH3])(P)S
  CC1([SiH3])[PH3]S1   activation energy 37.4 ± 0.3 kcal/mol
  CC([SiH3])=P.S   activation energy 56.9 ± 0.4 kcal/mol
  CC1(P)[SiH2]S1.[H][H]   activation energy 58.0 ± 0.3 kcal/mol
  CC(P)[SiH2]S   activation energy 58.6 ± 0.4 kcal/mol
  C=C([SiH3])P.S   activation energy 64.7 ± 0.4 kcal/mol